Loss of methanethiol, calculated (gas phase, electronic energies; products apart; closed-shell steps only)

(reaction energy, barrier; kcal/mol)
CSC1=C=C(C)[SiH2]CC1>>CC1=C=C=CC[SiH2]1.CS  +46.9 ± 0.6  78.2 ± 2.1
C/C=C(/CC)C(C)SC>>C=C/C(=C/C)CC.CS  +21.2 ± 0.6  53.4 ± 0.6
CN/C(O)=C(/N)SC>>CNC(O)=C=N.CS  +46.5 ± 0.6  73.6 ± 0.6
CSC(S)(NN)C(C)=O>>CC(=O)C(=S)NN.CS  -0.6 ± 0.6  30.2 ± 0.7
CS[C@@H](O)[Si@](C)(O)S>>CS.C[Si](O)(S)C=O  +22.5 ± 0.6  51.7 ± 0.6
CS[C@@]1(N)CC[C@@H](Cl)C(=N)O1>>CS.N=C1CCC(Cl)C(=N)O1  +13.4 ± 0.8  50.2 ± 0.8
CSC(=O)C(N)C(C)=O>>CC(=O)C(N)=C=O.CS  +32.6 ± 0.6  61.6 ± 0.6
CCCC(C)(F)SC>>C=C(F)CCC.CS  +24.9 ± 0.6  70.9 ± 0.6
CSC[C@@H](C)[C@H](C)O>>C=C(C)C(C)O.CS  +22.4 ± 0.6  73.0 ± 0.6
CCCC(C)(F)SC>>CC/C=C(\C)F.CS  +24.3 ± 0.6  68.6 ± 0.6